Calculated reactions, lowest barriers found (gas phase, electronic energies; products apart, ions in contact; closed-shell steps only; ±0.02 eV)

Reactant: C=CC(Cl)(CBr)SC
Product: C=C/C(=C/Br)SC.Cl
Reaction energy: +0.67 eV
Barrier: 1.72 eV

Reactant: C=CC(Cl)(CBr)SC
Product: C=C/C(=C\Br)SC.Cl
Reaction energy: +0.59 eV
Barrier: 1.84 eV

Reactant: C=CC(Cl)(CBr)SC
Product: C/C=C(\Cl)CBr.C=S
Reaction energy: +0.97 eV
Barrier: 1.84 eV

Reactant: C=CC(Cl)(CBr)SC
Product: C=C=C(CBr)SC.Cl
Reaction energy: +1.13 eV
Barrier: 2.17 eV

Reactant: C=CC(Cl)(CBr)SC
Product: C=C=C(CBr)[SH+]C.[Cl-]
Reaction energy: +2.30 eV
Barrier: 3.66 eV

Reactant: C=CC(Cl)(CBr)SC
Product: ClC1(CBr)CCCS1
Reaction energy: -0.95 eV
Barrier: 3.84 eV


Reactant: CCN(C)P(CC)C(C)CO
Product: C=C(C)P(CC)N(C)CC.O
Reaction energy: +0.42 eV
Barrier: 3.02 eV

Reactant: CCN(C)P(CC)C(C)CO
Product: C=O.CCN(C)P(CC)CC
Reaction energy: +0.82 eV
Barrier: 3.98 eV


Reactant: C=CC(Br)OC
Product: CO/C=C/CBr
Reaction energy: -0.07 eV
Barrier: 1.39 eV

Reactant: C=CC(Br)OC
Product: Br.C=C=COC
Reaction energy: +1.49 eV
Barrier: 2.15 eV

Reactant: C=CC(Br)OC
Product: C/C=C\Br.C=O
Reaction energy: +0.53 eV
Barrier: 2.39 eV

Reactant: C=CC(Br)OC
Product: C=CC=O.CBr
Reaction energy: +0.18 eV
Barrier: 2.79 eV